Loss of acetaldehyde, calculated (electronic energies, gas phase; products apart; closed-shell steps only)

barrier, reaction energy in kJ/mol
CCONC1=COC1C | CC1OCC1=N.CC=O | 90 ± 3 | -156 ± 3
C=C(C)[C@H](O)[C@@H](C)O | CC(C)=CO.CC=O | 185 ± 1 | 54 ± 1
COC(=O)[C@H](O)[C@@H](C)O | CC=O.CO/C(O)=C\O | 203 ± 2 | 197 ± 2
C[C@H](O)[C@H](O)c1ccco1 | CC=O.O/C=C1/CC=CO1 | 222 ± 2 | 136 ± 2
C[C@H](O)[C@@H](O)c1ccccc1 | CC=O.O/C=C1/C=CC=CC1 | 262 ± 2 | 187 ± 2
C[C@H](O)C[C@H](ON)N(C)C | CC(ON)N(C)C.CC=O | 384 ± 3 | 64 ± 3
O=CC[C@H](O)[C@@H](O)CO | CC=O.O=CC(O)CO | 391 ± 2 | 69 ± 2
C[C@H](O)[C@@H](O)C(C)(C)C | CC(C)(C)CO.CC=O | 407 ± 2 | 63 ± 2
C[C@H](O)[C@@H](O)Cc1ccc(C(F)(F)F)cc1 | CC=O.OCCc1ccc(C(F)(F)F)cc1 | 412 ± 5 | 78 ± 5
C[C@H](O)[C@@H](O)OC(F)(F)F | CC=O.OCOC(F)(F)F | 421 ± 3 | 80 ± 3